Computed activation energies (gas phase, electronic energies; closed-shell steps only; machine-learned potential)

reaction, barrier (kJ/mol)
CS(=O)(=O)CPC1CCC1>>C=S(C)(=O)OPC1CCC1,234 ± 3
CS(=O)(=O)CPC1CCC1>>C=S(=O)(O)CPC1CCC1,270 ± 3
CS(=O)(=O)CPC1CCC1>>CCC/C=P/CS(C)(=O)=O,278 ± 9
CS(=O)(=O)CPC1CCC1>>C=S(C)(=O)O.P=C1CCC1,298 ± 3
C=CCCPN(C)C>>CN(C)P1CCCC1,173 ± 2
C=CCCPN(C)C>>CC1CCP1N(C)C,334 ± 3
COc1ccc(PCC(C)C)cc1>>C=O.CC(C)CPc1ccccc1,452 ± 4
CPC(F)(F)F>>CP=C(F)F.F,268 ± 2
CPC(F)(F)F>>CP(F)C(F)F,269 ± 2
CPC(F)(F)F>>C[PH](F)=C(F)F,289 ± 2
CPC(F)(F)F>>C=PC(F)(F)F.[H][H],398 ± 2
CPC(F)(F)F>>FC(F)(F)CP,421 ± 9
CPC(F)(F)F>>CF.FC(F)=P,441 ± 2
COCCP>>C=C.COP,262 ± 2
COCCP>>C1CP1.CO,290 ± 1
COCCP>>C=P.COC,336 ± 1
COCCP>>C.C1CPO1,357 ± 1
COCCP>>C.O=CCP,383 ± 8
COCCP>>COC(C)P,445 ± 2
CN(C)CPc1ccc(F)cc1>>C[NH+](C)CP=c1ccc(F)c[cH-]1,175 ± 4
OCP>>C=P.O,220 ± 1
OCP>>C=O.P,242 ± 1
OCP>>C1OP1.[H][H],360 ± 1
OCP>>O=CP.[H][H],396 ± 1
CC(=O)OPCC(F)(F)F>>CC1(O)OP1CC(F)(F)F,265 ± 3
CC(=O)OPCC(F)(F)F>>CC(=O)O.FC(F)(F)C=P,272 ± 3
CC(=O)OPCC(F)(F)F>>C=C=O.OPCC(F)(F)F,295 ± 3
CC(=O)OPCC(F)(F)F>>CC(=O)OPC=C(F)F.F,314 ± 3
CC(=O)OPCC(F)(F)F>>C=C(O)OPCC(F)(F)F,324 ± 3
CC(=O)OPCC(F)(F)F>>CPCC(F)(F)F.O=C=O,359 ± 3
CC(=O)OPCC(F)(F)F>>CC(=O)OPC(F)(F)CF,420 ± 3